Isomers, calculated energies in kcal/mol (electronic energies, gas phase; best shapes found; machine-learned potential, ±0.7 kcal/mol)

CC1(C)[C@@H](O)SC[C@]1(O)S < CC(C)(C=O)C(O)(S)CS < CC1(C)[C@@H](O)S[C@@]1(O)CS
0.0, 10.4, 11.6

CN1C(CCN)=CCN1S < CN1N(S)CCC12CCN2 < CCN(S)N(C)C1=NCC1 < C[NH+]1N([S-])CCC12CCN2
0.0, 6.8, 10.7, 22.5